Isomers by computed energy, kcal/mol (gas phase, electronic energies; best shapes found; from a machine-learned potential, ±0.5 kcal/mol)

| isomer | energy |
|---|---|
| CNC1(CN)CS1 | 0 |
| C/N=C(/CN)CS | 2 |
| CN/C(=C/N)CS | 4 |

---

| isomer | energy |
|---|---|
| O=C=CC([SiH3])=C=O | 0 |
| O=C([SiH3])C1=CC1=O | 37 |
| O=C1C=C1C(O)=[SiH2] | 52 |

---

| isomer | energy |
|---|---|
| C/C=C(C)\C=C/CC | 0 |
| C=CC/C=C/CCC | 3 |
| CCC=C=CCCC | 13 |
| CCC/C=C1\CC1C | 18 |

---

| isomer | energy |
|---|---|
| CB/C(N)=C/N | 0 |
| C/[B-](C=[NH2+])=C/N | 15 |
| C=[BH-]C(N)C=[NH2+] | 35 |
| CB1[C@@H](N)[C@@H]1N | 36 |

---

| isomer | energy |
|---|---|
| CC/C(N)=C(\N)NC=S | 0 |
| C/C=C(\N)C(=N)C(N)S | 9 |
| CC[C@]1(N)N[C@@H](S)C1=N | 17 |
| C/C=C(\N)[C@@]1(N)N[C@H]1S | 23 |

---

| isomer | energy |
|---|---|
| CC1=NCC=CC1C | 0 |
| C=C1NCC=CC1C | 7 |
| C[C@@H]1[C@@H]2CC=N[C@]12C | 9 |
| CC1=C[C@@H]2CN2[C@@H]1C | 20 |
| C=C1[C@@H](C)C[C@H]2CN12 | 23 |